Computed activation energies (gas phase, electronic energies; closed-shell steps only)

C=CC(/N=C/CC)C(C)C
1. CC[C@@H]1C[C@H]2[C@H](C(C)C)N12; barrier 261 ± 9 kJ/mol
2. C/C=C\N1[C@H](C(C)C)[C@@H]1C; barrier 280 ± 3 kJ/mol
3. C=C[C-](/[NH+]=C/CC)C(C)C; barrier 304 ± 3 kJ/mol
4. CCC1CCC(C(C)C)=N1; barrier 336 ± 9 kJ/mol